Computed reactant, transition state and product (gas phase, electronic energies; machine-learned potential, ±0.6 kcal/mol)

C=NB1CCC1(C)Br → Br.C=NB1CC=C1C (loss of hydrogen bromide)

Start (Å)
C 1.364 2.748 0.089
N 0.709 1.699 0.266
B -0.143 0.646 0.323
C -1.190 0.060 1.367
C -1.000 -1.298 0.628
C -0.281 -0.661 -0.588
C 0.850 -1.405 -1.245
Br -1.633 -0.187 -1.948
H 0.950 3.586 -0.469
H 2.371 2.856 0.489
H -0.953 0.069 2.428
H -2.191 0.463 1.223
H -1.894 -1.878 0.408
H -0.286 -1.934 1.156
H 1.595 -1.659 -0.489
H 0.500 -2.329 -1.708
H 1.330 -0.798 -2.011

Saddle point (Å), 40.5 kcal/mol above the start
C 0.916 2.741 -0.361
N 0.840 1.703 0.354
B -0.100 0.636 0.302
C -1.106 0.067 1.461
C -0.789 -1.289 0.894
C 0.173 -0.940 -0.039
C 1.053 -1.773 -0.904
Br -1.644 0.832 -1.526
H 0.201 2.945 -1.164
H 1.708 3.467 -0.190
H -0.641 0.165 2.444
H -2.155 0.347 1.516
H -1.015 -0.749 -0.594
H -1.222 -2.266 1.094
H 2.072 -1.711 -0.525
H 0.751 -2.819 -0.923
H 1.056 -1.377 -1.918

Product (Å), 16.6 kcal/mol from the start
C 0.880 2.778 -0.339
N 0.733 1.695 0.270
B 0.195 0.492 0.628
C -0.936 0.012 1.667
C -0.685 -1.317 0.960
C 0.335 -0.987 0.132
C 1.106 -1.804 -0.846
Br -2.106 0.642 -2.160
H 0.187 3.086 -1.123
H 1.706 3.446 -0.103
H -0.667 0.011 2.723
H -1.938 0.427 1.555
H -1.457 -0.206 -1.216
H -1.200 -2.267 1.087
H 2.170 -1.783 -0.609
H 0.776 -2.843 -0.850
H 0.999 -1.405 -1.857

Bond lengths, start to saddle to product (Å; atoms in order): C5-H13 1.09, 1.60, 2.56; C6-Br8 1.98, 2.94, 3.72; Br8-H13 2.91, 1.94, 1.43